Calculated barriers (gas phase, electronic energies; relative to separate molecules; closed-shell steps only)

Reactions of CC#CC([SiH3])[SiH2]CCC

| product | barrier (kJ/mol) |
|---|---|
| CCC[SiH2]C(C)=C=C[SiH3] | 195 ± 3 |
| CC#CC=[SiH2].CCC[SiH3] | 270 ± 3 |
| CC[C@@H]1[SiH2]C=C([SiH3])[C@H]1C | 309 ± 9 |

* * *

Reactions of C=N[C@@]1(O)N[C@@H]1NC

| product | barrier (kJ/mol) |
|---|---|
| C=NC(N)(O)/C=N/C | 138 ± 2 |
| C=NC(=O)N[CH-][NH2+]C | 164 ± 2 |
| C=NC(=O)C(N)NC | 183 ± 2 |

* * *

Reactions of CC(=O)NN.CC(O)(O)P

| product | barrier (kJ/mol) |
|---|---|
| CC(O)(O)PC(C)(O)NN | 188 ± 3 |
| CC(O)(O)PNN.CC=O | 253 ± 3 |
| CC(NN)OCC(O)(O)P | 445 ± 3 |

* * *

Reactions of CO[C@@]1(F)CC[C@H](O)OC1=S

| product | barrier (kJ/mol) |
|---|---|
| COC(F)(CCC=O)C(=O)S | 128 ± 3 |
| COC(F)(CCC=O)C(O)=S | 189 ± 3 |
| CO[C@@]1(F)CC[C@H](O)SC1=O | 197 ± 3 |
| COC(F)(C/C=C/O)C(=O)S | 197 ± 3 |
| COC(F)(C/C=C/O)C(O)=S | 220 ± 3 |
| C=O.OC1CCC(F)=C(S)O1 | 234 ± 3 |